Addition: 25 computed examples (gas phase, no zero-point energy; relative to separate molecules; closed-shell steps only; from a machine-learned potential)

barrier, reaction energy in kJ/mol
BO.[SiH3]Cl → [BH3-][OH+][SiH2]Cl: 45 ± 1, -5 ± 1
O=C(O)C[SiH2]Cl.c1cc[nH]c1 → O=C(O)C[Si@H](Cl)[C@@H]1C=CCN1: 155 ± 3, -7 ± 3
C#[N+][O-].NC(=O)[SiH2]Cl → [NH2+]=C(O/C=N\[O-])[SiH2]Cl: 177 ± 9, +175 ± 9
C=CC(=C)C.Cl[SiH2]C1CC1 → C=C(C)CC[SiH](Cl)C1CC1: 192 ± 3, -124 ± 3
Cl[SiH2]C1CC1.c1ccncc1 → Cl[Si@H](C1CC1)[C@H]1C=CCC=N1: 175 ± 3, -1 ± 3
CN(C)[SiH2]Cl.c1ccoc1 → CN(CC1C=CCO1)[SiH2]Cl: 267 ± 9, -18 ± 3
C=CO.Cl[SiH2]c1ccco1 → O=CC[C@H]1C=CO[C@@H]1[SiH2]Cl: 148 ± 3, -35 ± 3
C=P.Cl[SiH2]c1ccco1 → C=P[C@H]1C=C[C@H]([SiH2]Cl)O1: 162 ± 3, -3 ± 3
C#N.O=C[SiH2]Cl → N=CO/C=[SiH]/Cl: 200 ± 2, +69 ± 2
Cl[SiH2]c1cccs1.c1c[nH]cn1 → Cl[SiH2][C@H]1SC=C[C@@H]1C1N=CC=N1: 227 ± 4, +50 ± 4
CP(C)[SiH2]Cl.c1c[nH]cn1 → CP(CC1N=CCN1)[SiH2]Cl: 285 ± 3, +12 ± 3
Oc1ccccc1.[SiH3]Cl → O[C@@H]1C=C[C@@H]([SiH2]Cl)C=C1: 187 ± 3, +19 ± 3
OCC[SiH2]Cl.c1c[nH]cn1 → OC[C@H]([SiH2]Cl)[C@@H]1N=CCN1: 273 ± 3, +22 ± 3
B.Cl[SiH2]c1ccc(Cl)cc1 → B[C@@]1([SiH2]Cl)C=C[C@H](Cl)C=C1: 157 ± 3, -23 ± 3
C=C[SiH2]Cl.Oc1ccccc1 → O=C1C=CC=CC1CC[SiH2]Cl: 130 ± 3, -28 ± 3
Cl[SiH2]Br.c1ccncc1 → Cl[Si@H](Br)[C@H]1C=CCC=N1: 165 ± 3, -5 ± 3
O[SiH2]Cl.Oc1ccccc1 → OC1(O[SiH2]Cl)C=CCC=C1: 231 ± 3, +71 ± 3
C=CC(=C)OC.CS(=O)(=O)[SiH2]Cl → C=C[C@H](C[Si@@H](Cl)S(C)(=O)=O)OC: 111 ± 4, -120 ± 4
C=COC.CC#C[SiH2]Cl → C=C=C(CCOC)[SiH2]Cl: 162 ± 3, -67 ± 3
Br.Cl[SiH2]c1ccncc1 → Cl[SiH2]C1=CCN(Br)C=C1: 248 ± 9, +141 ± 3
C=CC=C.FC(F)(F)[SiH2]Cl → C/C=C/C[SiH](Cl)C(F)(F)F: 195 ± 3, -143 ± 3
C=C(C=S)CO.CCc1cnno1 → C[C@H](C[C@H](C=S)CO)c1cnno1: 285 ± 4, -81 ± 4
C1=CCC=C1.Nc1ccc([SiH2]Cl)cc1 → NC1=CCC([SiH2]Cl)(C2C=CC=C2)C=C1: 195 ± 4, +53 ± 4
CN.Cl[SiH2]c1ccc(Cl)cc1 → C[NH2+][SiH](Cl)[C-]1C=CC(Cl)C=C1: 338 ± 3, +83 ± 3
C=CC(=S)C=N.CO/N=C(/C)F → C=CC(S)(C=N)N(OC)C(=C)F: 155 ± 4, +32 ± 4